Calculated relative energies of isomers, kcal/mol (electronic energies, gas phase; best shapes found; machine-learned potential, ±0.4 kcal/mol)

| isomer | energy |
|---|---|
| CS(=O)[SiH2]Cl | 0.0 |
| C[S+](O)[SiH-]Cl | 16.6 |
| [CH2-][S+](O)[SiH2]Cl | 22.8 |